Easiest computed reactions found for N#CCC1CO1, by partner (gas phase, electronic energies; reactants and products apart; closed-shell steps only; from a machine-learned potential, ±0.03 eV)

- dimethylborane → CB(C)N=CCC1CO1 (barrier 0.48 eV, reaction energy -1.56 eV)
- hydroxylamine → N=C(CC1CO1)ON (barrier 2.19 eV, reaction energy -0.47 eV)
- N,N-dimethylvinylamine → CN(C)CCN=C=CC1CO1 (barrier 2.33 eV, reaction energy +0.46 eV)
- methanol → COCC(O)CC#N (barrier 1.94 eV, reaction energy -1.39 eV)
- ozone → C1OC1CC1=NOOO1 (barrier 0.82 eV, reaction energy -0.82 eV)
- phosphine → N=C(P)CC1CO1 (barrier 2.32 eV, reaction energy -0.23 eV)
- nitric acid → N#C/C=C/CO.O=[N+]([O-])O (barrier 1.30 eV, reaction energy -0.51 eV)
- hydrogen chloride → N#CCC(O)CCl (barrier 1.54 eV, reaction energy -1.42 eV)
- furan → C1=C[C@@H]2O[C@H]1N=C2C[C@@H]1CO1 (barrier 1.51 eV, reaction energy +0.60 eV)